Isomers, calculated energies in kcal/mol (gas phase, no zero-point energy; best shapes found)

C=C(N)/C=N/O < NC1C=NOC1 < C=C(N)CN=O < NC12CON1C2 < C=C([NH-])C[NH+]=O
0.0, 0.2 ± 0.4, 19.6 ± 0.4, 36.3 ± 0.4, 50.0 ± 2.0

---

CC(=O)[Si](C)(N)O < C=C(O)[Si](C)(N)O < CC(=O)[Si](C)([NH3+])[O-] < C[C@]1(O)O[Si@]1(C)N < C[C@]1(O)N[Si@]1(C)O
0.0, 6.8 ± 0.5, 24.7 ± 0.5, 31.4 ± 0.5, 35.9 ± 0.5